Isomers, calculated energies in kcal/mol (gas phase, electronic energies; best shapes found; ±0.5 kcal/mol)

| isomer | energy |
|---|---|
| O=C1C=CC(F)O1 | 0.0 |
| O=C1CC=C(F)O1 | 5.6 |
| Oc1ccc(F)o1 | 19.5 |
| O=C=C/C=C(\O)F | 29.7 |
| O=C(F)C=C=CO | 31.0 |